Easiest reactions found, calculated (electronic energies, gas phase; relative to separate molecules; products in contact)

From COC(=O)CS.O=[O+][O-]

| product | reaction energy (eV) | barrier (eV) |
|---|---|---|
| COC(=O)C[S+]=O.[O-]O | -2.30 ± 0.09 | 0.45 ± 0.03 |
| COC(=O)C[S-].O=[O+]O | -0.03 ± 0.09 | 0.83 ± 0.09 |

From FC(F)(F)CS.O=[O+][O-]

| product | reaction energy (eV) | barrier (eV) |
|---|---|---|
| O=[S+]CC(F)(F)F.[O-]O | -1.94 ± 0.09 | 0.52 ± 0.03 |
| FC(F)(F)C=[SH+].[O-]OO | 0.60 ± 0.09 | 1.01 ± 0.09 |
| OOOC(S)C(F)(F)F | -1.72 ± 0.03 | 1.10 ± 0.09 |